Isomers, calculated energies in eV (electronic energies, gas phase; best shapes found; machine-learned potential, ±0.02 eV)

| isomer | energy |
|---|---|
| CC/C=C\C(N)=S | 0.00 |
| C=CCCC(N)=S | 0.04 |
| NC1(S)C=CCC1 | 0.09 |
| [NH3+]C1([S-])C=CCC1 | 1.02 |
| N[C@]12CC[C@H]1[C@H]2S | 1.35 |